Computed reactions, easiest found (gas phase, electronic energies; relative to separate molecules; products apart, ions in contact; closed-shell steps only)

reaction, barrier, reaction energy (kcal/mol)
c1cc(C2CO2)ccn1.c1ccoc1>>C1=C[C@H]2[C@@H](O1)[C@@H]1C=N[C@H]2C=C1[C@@H]1CO1,35.7 ± 1.0,6.7 ± 1.0
c1cc(C2CO2)ccn1.c1ccoc1>>C1=C[C@H]([C@@H]2O[C@H]2c2ccncc2)OC1,61.3 ± 1.0,-7.2 ± 1.0
c1ccoc1.c1coc(C2CO2)c1>>C1=C[C@H]2[C@H]3C=C[C@H](O3)[C@@]2([C@H]2CO2)O1,31.2 ± 0.6,2.1 ± 0.5
c1ccoc1.c1coc(C2CO2)c1>>C1=C[C@H]2[C@@H]3C=C[C@@H](O3)[C@@]2([C@@H]2CO2)O1,31.4 ± 0.5,1.9 ± 0.5
c1ccoc1.c1coc(C2CO2)c1>>C1=C[C@@H]2O[C@H]1[C@@H]1C=C([C@H]3CO3)O[C@@H]12,31.4 ± 0.5,2.3 ± 0.6
c1ccoc1.c1coc(C2CO2)c1>>C1=C[C@](c2ccco2)([C@H]2CO2)OC1,53.7 ± 0.6,-5.8 ± 0.5
c1ccoc1.c1coc(C2CO2)c1>>C1=C[C@H](c2ccoc2[C@@H]2CO2)OC1,56.4 ± 0.5,-4.1 ± 0.5
c1ccoc1.c1coc(C2CO2)c1>>C1=C[C@H]([C@@H]2CO2)O[C@H]1c1ccoc1,57.6 ± 0.5,-4.0 ± 0.5
c1ccoc1.c1coc(C2CO2)c1>>C1=C[C@H]([C@@]2(c3ccco3)CO2)OC1,60.4 ± 0.6,-5.4 ± 0.5
c1ccoc1.c1coc(C2CO2)c1>>C1=C[C@H]([C@H]2C=CO/C2=C2/CO2)CO1,60.5 ± 0.6,22.5 ± 0.5
c1ccoc1.c1coc(C2CO2)c1>>C1=C[C@H]([C@@H]2C=CO/C2=C2\CO2)CO1,60.7 ± 0.6,21.6 ± 0.5
c1ccoc1.c1coc(C2CO2)c1>>C1=CO[C@H]([C@@H]2C=CO/C2=C2/CO2)C1,61.4 ± 0.5,20.2 ± 0.5
c1ccoc1.c1coc(C2CO2)c1>>C1=C[C@H]([C@H]2C=CO/C2=C2\CO2)CO1,61.5 ± 0.6,22.5 ± 0.5
c1ccoc1.c1coc(C2CO2)c1>>C1=CO[C@H]([C@H]2C=CO/C2=C2\CO2)C1,61.7 ± 0.5,20.4 ± 0.5
c1ccoc1.c1coc(C2CO2)c1>>C1=CO[C@H]([C@@H]2C=CO/C2=C2\CO2)C1,62.1 ± 0.5,19.8 ± 0.5
SC1CO1.c1ccoc1>>C1=C[C@H](S[C@@H]2CO2)OC1,35.1 ± 0.7,-3.7 ± 0.6
SC1CO1.c1ccoc1>>C1=C[C@H](S[C@H]2CO2)CO1,41.2 ± 0.7,-6.9 ± 0.6
SC1CO1.c1ccoc1>>C1=CO[C@H](S[C@@H]2CO2)C1,50.9 ± 0.6,-7.3 ± 0.6
SC1CO1.c1ccoc1>>S[C@H]1O[C@@H]1[C@@H]1C=CCO1,60.9 ± 0.6,-7.8 ± 0.6
NN.OCCC1CO1>>NNCC(O)CCO,51.2 ± 0.6,-32.6 ± 0.6
NN.OCCC1CO1>>NNC(CO)CCO,52.6 ± 0.6,-29.3 ± 0.6
NN.c1ccc(C2CO2)cc1>>NNC(CO)c1ccccc1,43.2 ± 0.8,-31.9 ± 0.8
NN.c1ccc(C2CO2)cc1>>NN[C@H]1C=CC=C([C@H]2CO2)C1,65.0 ± 0.8,13.1 ± 0.8
NN.c1ccc(C2CO2)cc1>>NN[C@H]1C=CC=C[C@@H]1[C@H]1CO1,65.5 ± 0.8,15.4 ± 0.8
NN.c1ccc(C2CO2)cc1>>NN[C@H]1C=CC=C([C@@H]2CO2)C1,66.3 ± 0.8,12.8 ± 0.8
NN.c1ccc(C2CO2)cc1>>NN[C@]1([C@@H]2CO2)C=CC=CC1,70.7 ± 0.8,14.5 ± 0.8
NN.c1ccc(C2CO2)cc1>>NN[C@H]1CC=CC=C1[C@@H]1CO1,71.4 ± 0.8,15.2 ± 0.8
FC(F)(F)C1CO1.NN>>NNCC(O)C(F)(F)F,42.0 ± 0.6,-33.5 ± 0.6
FC(F)(F)C1CO1.NN>>C=C([O-])C(F)(F)F.N[NH3+],53.2 ± 2.1,-3.2 ± 0.6
FC(F)(F)C1CO1.NN>>N[NH3+].[O-]/C=C\C(F)(F)F,57.9 ± 2.1,-0.1 ± 0.6
Br.c1ccc(OC2CO2)cc1>>O=CCBr.Oc1ccccc1,26.7 ± 0.8,-21.9 ± 0.8
Br.c1ccc(OC2CO2)cc1>>OC(CBr)Oc1ccccc1,31.6 ± 0.8,-34.9 ± 0.8
Br.c1ccc(OC2CO2)cc1>>Br[C@H]1C=CC=C(O[C@@H]2CO2)C1,36.9 ± 0.8,10.2 ± 0.8
Br.CCC1CO1>>CCC(Br)CO,23.6 ± 0.4,-33.5 ± 0.5
Br.CCC1CO1>>Br.CC/C=C/O,33.8 ± 0.4,-13.3 ± 0.4
Br.CCC1CO1>>CCC(Br)OC,42.8 ± 0.5,-26.0 ± 0.5
Br.CCC1CO1>>CBr.CCC=O,44.8 ± 0.4,-18.4 ± 0.4